Isomers by computed energy, kcal/mol (gas phase, no zero-point energy; best shapes found; ±0.6 kcal/mol)

CC(C)(O)/C(Cl)=C/SP  0
CC1(C)OC1(Cl)CSP  9
CC(C)(O)C(P)(Cl)C=S  12